Calculated reaction energies (gas phase, no zero-point energy; relative to separate molecules; products apart, ions in contact)

CS[C:2](CCl)([CH2:1]C)[Cl:3]>>CS/[C:2](CCl)=[CH:1]/C.[ClH:3]
broken C1–H4, C2–Cl3; formed Cl3–H4
ΔE = 79 ± 2 kJ/mol

CC[C:1](SC)([Cl:2])[CH2:3]Cl>>CC/[C:1](SC)=[CH:3]/Cl.[ClH:2]
broken C1–Cl2, C3–H4; formed Cl2–H4
ΔE = 79 ± 2 kJ/mol

CC[C:1](CCl)([Cl:2])[S:3][CH3:4]>>CC[C:1](CCl)([S:3][Cl:2])[CH3:4]
broken C1–Cl2, S3–C4; formed C1–C4, Cl2–S3
ΔE = 10 ± 2 kJ/mol

* * *

CO[CH:1]1C(C)=C[CH2:2]1>>CO/[CH:1]=C(\C)C=[CH2:2]
broken C1–C2
ΔE = -45 ± 1 kJ/mol

CC1=[CH:4]C[CH:3]1[O:2][CH3:1]>>CC1=[CH:3]C[CH2:4]1.[CH2:1]=[O:2]
broken C1–H5, O2–C3; formed C4–H5
ΔE = 49 ± 1 kJ/mol

* * *

C1=NC1S[NH2:3].O[C:1]1=CN=[N:2]C1>>O[C@@:1]1([NH:3]S[C@H]2C=N2)C=N[NH:2]C1
broken N3–H4; formed C1–N3, N2–H4
ΔE = -89 ± 3 kJ/mol

C1=NC1S[NH2:3].O[C:1]1=[CH:2]N=NC1>>O[C:1]1([NH:3]SC2C=N2)CN=N[CH2:2]1
broken N3–H4; formed C1–N3, C2–H4
ΔE = -88 ± 3 kJ/mol

C1=NC1S[NH2:2].O[C:1]1=CN=NC1>>C1=NC1[S+]=[NH:2].O[CH:1]1C=N[N-]C1
broken N2–H3; formed C1–H3
ΔE = 172 ± 9 kJ/mol

* * *

COC[C:3]#C[NH2:4].FC1S[C:2]1=[NH:1]>>COC[C:3](=C=[NH:4])[C@:2]1([NH2:1])S[C@@H]1F
broken N4–H5; formed N1–H5, C2–C3
ΔE = -163 ± 3 kJ/mol

COC[C:3]#[C:4]N.N=[C:1]1C(F)[S:2]1>>COC[C:3]1=[C:4](N)[C:1](=N)C(F)[S:2]1
broken C1–S2; formed C1–C4, S2–C3
ΔE = -301 ± 3 kJ/mol